Easiest reactions found, calculated (gas phase, no zero-point energy; ±0.6 kcal/mol)

product, barrier, reaction energy (kcal/mol)

Reactions of FC1C(Br)C2=C3[N-][N+]321
N#CC1=N[C@H](F)[C@H]1Br	2.0	-117.2